Computed reactions, easiest found (gas phase, electronic energies; relative to the pair in contact; products in contact; closed-shell steps only; machine-learned potential)

CC(=O)OC(=O)CCC#N.O=[N+]=O
→ CC(=O)O/C(=C/CC#[NH+])O[N+](=O)[O-]: barrier 3.91 ± 0.04 eV, ΔE = 1.40 ± 0.04 eV  (addition)

---

CC(=O)OC(=O)CB(O)O.O=[N+]=O
→ CC(=O)O[N+](=O)[O-].[O+]#CCB(O)O: barrier 0.72 ± 0.04 eV, ΔE = 0.31 ± 0.04 eV
→ CC#[O+].O=C(CB(O)O)O[N+](=O)[O-]: barrier 0.80 ± 0.04 eV, ΔE = 0.66 ± 0.04 eV

---

CC(=O)OC(=O)CBr.O=[N+]=O
→ CC#[O+].O=C(CBr)O[N+](=O)[O-]: barrier 0.91 ± 0.03 eV, ΔE = 0.57 ± 0.03 eV
→ C=C(O[N+](=O)[O-])/[O+]=C(\O)CBr: barrier 2.57 ± 0.03 eV, ΔE = 1.37 ± 0.03 eV  (addition)

---

C=CCC(=O)OC(C)=O.O=[N+]=O
→ C=CCC#[O+].CC(=O)O[N+](=O)[O-]: barrier 0.87 ± 0.04 eV, ΔE = 0.62 ± 0.04 eV
→ C=CCC(=O)O[N+](=O)[O-].CC#[O+]: barrier 0.94 ± 0.04 eV, ΔE = 0.75 ± 0.04 eV

---

CC(=O)OC(=O)COC(F)(F)F.C[C+](C)C
→ CC#[O+].CC(C)(C)OC(F)(F)F.O=C1CO1: barrier 1.59 ± 0.05 eV, ΔE = 1.37 ± 0.05 eV

---

CC(=O)OC(=O)CCO.C[C+](C)C
→ C/C(OC(=O)CCO)=[O+]\CC(C)C: barrier 0.88 ± 0.02 eV, ΔE = -0.39 ± 0.02 eV  (addition)

---

CC(=O)OC(=O)C[N+](=O)[O-].C[C+](C)C
→ C/C(OC(=O)C[N+](=O)[O-])=[O+]/CC(C)C: barrier 0.85 ± 0.04 eV, ΔE = -0.06 ± 0.04 eV  (addition)

---

C#CCF.C=C[O-]
→ O=CC/C=[C-]\CF: barrier 0.58 ± 0.02 eV, ΔE = -0.10 ± 0.02 eV  (addition)
→ C=CO/C=[C-]\CF: barrier 0.62 ± 0.02 eV, ΔE = 0.45 ± 0.02 eV  (addition)
→ [CH-]=C(CF)OC=C: barrier 0.80 ± 0.02 eV, ΔE = 0.75 ± 0.02 eV  (addition)
→ C#CCOC=C.[F-]: barrier 1.02 ± 0.02 eV, ΔE = -0.07 ± 0.02 eV  (substitution at carbon)
→ CC=O.[CH-]=C=CF: barrier 1.10 ± 0.02 eV, ΔE = 0.55 ± 0.02 eV  (hydrogen transfer between molecules)

---

C#CCCF.C=C[O-]
→ C=CO.[C-]#CCCF: barrier 0.29 ± 0.02 eV, ΔE = 0.27 ± 0.02 eV  (hydrogen transfer between molecules)
→ C=CO.[CH-]=C=CCF: barrier 0.57 ± 0.02 eV, ΔE = 0.49 ± 0.02 eV  (hydrogen transfer between molecules)
→ CC=O.[CH-]=C=CCF: barrier 0.72 ± 0.02 eV, ΔE = 0.17 ± 0.03 eV  (hydrogen transfer between molecules)
→ [CH-]=C(CCF)OC=C: barrier 0.87 ± 0.03 eV, ΔE = 0.77 ± 0.03 eV  (addition)
→ C=CO/C=[C-]\CCF: barrier 0.91 ± 0.03 eV, ΔE = 0.87 ± 0.03 eV  (addition)
→ C=COCCF.[C-]#C: barrier 2.34 ± 0.02 eV, ΔE = 1.16 ± 0.03 eV  (substitution at carbon)

---

CC(=O)[O-].NC(=O)CF
→ CC(=O)O.N=C([O-])CF: barrier 0.10 ± 0.03 eV, ΔE = 0.08 ± 0.03 eV  (hydrogen transfer between molecules)

---

CC#[O+].COCF
→ C=[O+]C.CC(=O)F: barrier 0.26 ± 0.02 eV, ΔE = -0.29 ± 0.02 eV  (halogen transfer)
→ C=C=O.C=[O+]C.F: barrier 1.02 ± 0.02 eV, ΔE = 0.94 ± 0.02 eV  (loss of hydrogen fluoride)
→ C/C=[O+]/C(F)OC: barrier 1.25 ± 0.02 eV, ΔE = -0.02 ± 0.02 eV  (addition)
→ C/C=[O+]\COCF: barrier 1.42 ± 0.02 eV, ΔE = 0.10 ± 0.02 eV  (addition)

---

CC#[O+].COC(=O)CF
→ CO/C(C)=[O+]\C(=O)CF: barrier 0.62 ± 0.03 eV, ΔE = -0.28 ± 0.03 eV
→ COC(=O)C/[O+]=C(/C)F: barrier 1.20 ± 0.03 eV, ΔE = -0.40 ± 0.03 eV
→ C/[O+]=C(/C)OC(=O)CF: barrier 1.70 ± 0.03 eV, ΔE = -0.36 ± 0.03 eV
→ C/C=[O+]/COC(=O)CF: barrier 1.85 ± 0.03 eV, ΔE = 0.16 ± 0.03 eV  (addition)